Computed reactant, transition state and product (electronic energies, gas phase; ±6 kJ/mol)

C/N=C1/[C@@H](C)C[Si@H]1C → C=[SiH]CC(C)/C=N/C

Start (Å)
C -0.346 2.398 -1.246
N 0.477 1.206 -1.325
C 0.050 0.165 -0.747
C 0.804 -1.167 -0.662
C 2.316 -1.051 -0.658
C 0.142 -1.719 0.639
Si -1.277 -0.488 0.456
C -1.829 0.529 1.915
H -0.580 2.736 -2.255
H -1.280 2.241 -0.696
H 0.223 3.192 -0.764
H 0.477 -1.778 -1.507
H 2.781 -2.031 -0.563
H 2.666 -0.578 -1.574
H 2.640 -0.432 0.179
H -0.049 -2.788 0.643
H 0.761 -1.471 1.505
H -2.453 -1.048 -0.247
H -0.976 1.007 2.397
H -2.332 -0.095 2.655
H -2.525 1.308 1.604

Saddle point (Å), 292 kJ/mol above the start
C 0.061 2.901 -0.386
N 0.631 1.601 -0.697
C 0.017 0.552 -0.440
C 0.449 -0.869 -0.601
C 1.866 -0.930 -1.162
C 0.345 -1.668 0.724
Si -1.450 -1.762 1.313
C -1.998 -0.025 1.279
H 0.032 3.501 -1.293
H -0.945 2.819 0.033
H 0.713 3.404 0.326
H -0.241 -1.325 -1.321
H 2.156 -1.966 -1.337
H 1.933 -0.376 -2.096
H 2.567 -0.484 -0.458
H 0.745 -2.667 0.551
H 0.981 -1.195 1.477
H -2.199 -2.565 0.307
H -1.627 0.588 2.099
H -3.048 0.190 1.089
H -1.297 0.409 0.347

Product (Å), 119 kJ/mol from the start
C 0.461 2.972 -0.698
N 0.930 1.609 -0.859
C 0.104 0.687 -0.592
C 0.451 -0.771 -0.699
C 1.898 -0.994 -1.107
C 0.133 -1.474 0.640
Si -1.676 -1.594 1.082
C -2.532 -0.477 2.044
H 0.517 3.483 -1.658
H -0.565 3.029 -0.319
H 1.126 3.498 -0.015
H -0.204 -1.195 -1.470
H 2.099 -2.060 -1.210
H 2.119 -0.497 -2.049
H 2.569 -0.583 -0.355
H 0.523 -2.495 0.597
H 0.668 -0.970 1.449
H -2.376 -2.732 0.464
H -2.056 0.381 2.498
H -3.587 -0.598 2.255
H -0.914 0.915 -0.247

Changing bonds at start, saddle and product (Å; atoms numbered as listed): C3–Si7 1.91, 3.25, 3.34; C8–H21 1.09, 1.24, 3.13; C3–H21 3.67, 1.54, 1.10